Isomers, calculated energies in kcal/mol (gas phase, electronic energies; best shapes found; machine-learned potential)

| isomer | energy |
|---|---|
| CC1CCC(C(C)(C)C)=CO1 | 0.0 |
| CC(C)(C)[C@@]12CCCC[C@@H]1O2 | 5.0 ± 0.4 |
| CC(C)(C)C1=COCCCC1 | 9.2 ± 0.4 |
| C=CCCC(C=O)C(C)(C)C | 11.8 ± 0.4 |
| C=CCC/C(=C/O)C(C)(C)C | 22.2 ± 0.4 |

| isomer | energy |
|---|---|
| CSOCCC#N | 0.0 |
| C/N=C1/CCOS1 | 1.2 ± 0.5 |
| CNC1=CCOS1 | 11.0 ± 0.5 |

| isomer | energy |
|---|---|
| O=C1C[C@@H]([C@H]2CO2)[C@@H](O)O1 | 0.0 |
| O=C[C@@H](CC(=O)O)[C@H]1CO1 | 4.0 ± 0.4 |
| O=COC(=O)CCC1CO1 | 6.6 ± 0.4 |
| OC1(O)CC(C2CO2)=CO1 | 17.9 ± 0.4 |

| isomer | energy |
|---|---|
| F/C=C\CC(F)=C=C=S | 0.0 |
| C=CC(F)C#CC(F)=S | 5.5 ± 0.6 |
| C=CC(F)C(=S)C#CF | 24.2 ± 0.6 |

| isomer | energy |
|---|---|
| CC1CC/C(=C\O)C1=O | 0.0 |
| C=C(C=O)C(=O)C(C)C | 13.7 ± 0.4 |
| C=C(C=O)C(O)=C(C)C | 24.0 ± 0.4 |
| CC(C)C1=C(C=O)CO1 | 33.8 ± 0.4 |

| isomer | energy |
|---|---|
| FCCC1=NNCC1 | 0.0 |
| FCCC1CCN=N1 | 3.6 ± 0.6 |
| FC/C=C1/CCNN1 | 14.9 ± 0.6 |
| FCCC1=[NH+][N-]CC1 | 25.7 ± 0.6 |
| C=[NH+][N-]C(=C)CCF | 37.6 ± 0.6 |
| FCCC1=CC[NH2+][N-]1 | 38.3 ± 0.6 |

| isomer | energy |
|---|---|
| C=C1[C@H]2CC[C@@H]1CC2 | 0.0 |
| C=C1C=CCC1CC | 3.7 ± 0.3 |
| C[C@@]12[C@H]3CC[C@@H]1[C@@H]2C3 | 19.8 ± 0.3 |

| isomer | energy |
|---|---|
| CCC(=N)NBCS | 0.0 |
| CC/C(N)=[NH+]\[BH-]1CS1 | 5.4 ± 0.6 |
| CC/C(N)=N\BCS | 5.8 ± 0.6 |
| B=NC(N)(CC)SC | 22.8 ± 0.6 |

| isomer | energy |
|---|---|
| CC(=O)C(C)=S | 0.0 |
| C=C(O)C(C)=S | 4.0 ± 0.4 |
| C=C(O)C(=C)S | 13.7 ± 0.4 |
| CC1=C(O)CS1 | 13.9 ± 0.4 |
| CC1(S)CC1=O | 28.0 ± 0.4 |

| isomer | energy |
|---|---|
| O=CC(CC(F)(F)F)c1ccc(C(F)(F)F)cc1 | 0.0 |
| O/C=C(/CC(F)(F)F)c1ccc(C(F)(F)F)cc1 | 4.3 ± 1.3 |
| O/C=C(\CC(F)(F)F)c1ccc(C(F)(F)F)cc1 | 4.9 ± 1.3 |